Calculated start, saddle point and product (electronic energies, gas phase; ±3 kJ/mol)

C=CCCC(=O)C=[N+]=[N-] → C=CCCc1cnno1 (ring closure (ring of 5))

17
reactant, positions in Å
C 0.4 -0.5 0.1
C 0.7 0.1 1.5
O 1.3 1.1 1.6
C 0.2 -0.7 2.6
N 0.5 -0.2 3.8
N 0.7 0.3 4.8
C -0.0 0.6 -0.9
C -0.1 0.1 -2.3
C -1.2 0.1 -3.0
H -0.3 -1.2 0.1
H 1.4 -0.9 -0.3
H -0.4 -1.6 2.5
H 0.7 1.4 -0.8
H -1.0 1.1 -0.6
H 0.8 -0.3 -2.7
H -1.2 -0.3 -4.0
H -2.2 0.5 -2.6

17
transition state, 41 kJ/mol above the reactant
C 0.4 -0.5 0.1
C 0.6 -0.2 1.6
O 1.2 0.9 1.9
C -0.0 -1.0 2.6
N 0.3 -0.4 3.7
N 0.9 0.6 3.8
C 0.0 0.6 -0.8
C -0.0 0.3 -2.2
C -1.1 0.4 -3.0
H -0.3 -1.4 -0.0
H 1.4 -0.9 -0.2
H -0.6 -1.9 2.5
H 0.7 1.4 -0.6
H -1.0 1.0 -0.4
H 0.9 -0.1 -2.6
H -1.1 0.1 -4.0
H -2.1 0.7 -2.6

17
product, +21 kJ/mol relative to the reactant
C 0.5 -0.6 0.1
C 0.5 -0.4 1.5
O 1.3 0.6 2.0
C -0.1 -0.9 2.6
N 0.3 -0.3 3.7
N 1.1 0.6 3.4
C -0.1 0.6 -0.7
C -0.0 0.4 -2.2
C -1.1 0.4 -3.0
H -0.1 -1.5 -0.1
H 1.5 -0.8 -0.3
H -0.8 -1.7 2.6
H 0.5 1.5 -0.4
H -1.1 0.8 -0.4
H 0.9 0.2 -2.6
H -1.0 0.2 -4.0
H -2.1 0.6 -2.6

Changing bonds at start, saddle and product (Å; atoms numbered as listed): O3–N6 3.31, 1.98, 1.44


C=CCC(=C/O)/C=N/O → C=CC/C(C=O)=C/NO ([1,5] hydrogen shift)

18
reactant, positions in Å
C 2.9 0.3 -0.2
C 2.0 -0.1 0.6
C 0.9 -1.1 0.2
C -0.5 -0.6 0.2
C -0.8 0.6 -0.6
N -1.9 1.1 -0.7
O -2.0 2.2 -1.6
C -1.4 -1.1 1.0
O -2.7 -0.7 1.1
H 3.0 -0.1 -1.2
H 3.6 1.1 0.1
H 1.9 0.3 1.6
H 1.2 -1.5 -0.8
H 1.0 -2.0 0.9
H 0.0 1.0 -1.3
H -2.9 2.5 -1.5
H -1.2 -1.9 1.7
H -2.8 0.1 0.5

18
transition state, 50 kJ/mol above the reactant
C 3.0 0.2 -0.3
C 2.0 -0.1 0.5
C 0.9 -1.1 0.2
C -0.5 -0.5 0.2
C -0.8 0.6 -0.6
N -2.0 1.0 -0.5
O -2.2 2.3 -1.1
C -1.4 -1.0 1.1
O -2.6 -0.5 1.1
H 3.1 -0.2 -1.3
H 3.7 1.0 -0.0
H 1.9 0.3 1.5
H 1.1 -1.6 -0.8
H 1.0 -2.0 0.9
H -0.0 1.1 -1.2
H -3.1 2.2 -1.5
H -1.2 -1.8 1.7
H -2.6 0.5 0.3

18
product, +27 kJ/mol relative to the reactant
C 2.9 0.2 -0.6
C 2.0 -0.1 0.3
C 0.9 -1.1 0.3
C -0.5 -0.6 0.3
C -0.8 0.6 -0.3
N -2.0 1.1 -0.5
O -2.1 2.5 -0.7
C -1.5 -1.3 1.1
O -2.7 -0.9 1.1
H 2.9 -0.4 -1.5
H 3.6 0.9 -0.6
H 2.0 0.5 1.2
H 1.1 -1.8 -0.6
H 1.0 -1.8 1.1
H -0.0 1.2 -0.8
H -2.5 2.6 -1.5
H -1.2 -2.1 1.6
H -2.7 0.8 0.2

Bond lengths, start to saddle to product (Å; atoms in order): O9–H18 0.98, 1.31, 1.93; N6–H18 1.81, 1.17, 1.02


C=C[C@]1(C)SN=CC[C@]1(S)Cl → C=CC1(C)SN=CCC1=S.Cl (loss of hydrogen chloride)

21
reactant, positions in Å
C -1.3 -1.2 1.7
C -0.6 -0.2 1.5
C -0.5 0.6 0.2
C -0.9 2.1 0.5
S -1.7 -0.0 -1.1
N -1.0 -1.4 -1.7
C 0.2 -1.7 -1.5
C 1.3 -1.0 -0.6
C 0.9 0.5 -0.4
S 1.0 1.4 -2.0
Cl 2.2 1.2 0.7
H -2.0 -1.7 1.0
H -1.3 -1.7 2.7
H 0.1 0.2 2.3
H -0.8 2.7 -0.4
H -0.3 2.5 1.3
H -1.9 2.1 0.8
H 0.6 -2.6 -1.9
H 1.4 -1.5 0.3
H 2.2 -1.1 -1.1
H 2.3 1.3 -2.1

21
transition state, 146 kJ/mol above the reactant
C -1.5 -1.1 1.7
C -0.5 -0.3 1.3
C -0.4 0.6 0.1
C -0.9 2.0 0.4
S -1.4 -0.0 -1.4
N -1.1 -1.7 -1.4
C 0.1 -2.0 -1.2
C 1.2 -1.0 -0.9
C 0.6 0.4 -0.8
S 1.2 1.7 -1.9
Cl 2.5 1.1 1.0
H -2.3 -1.3 1.0
H -1.4 -1.7 2.6
H 0.4 -0.1 2.0
H -1.0 2.6 -0.5
H -0.1 2.5 1.0
H -1.8 2.0 0.9
H 0.4 -3.1 -1.2
H 1.7 -1.2 0.0
H 2.0 -1.1 -1.7
H 2.1 2.1 -1.0

21
product, +32 kJ/mol relative to the reactant
C -1.1 -1.2 1.7
C -0.4 -0.2 1.3
C -0.5 0.5 -0.1
C -0.9 1.9 0.1
S -1.8 -0.3 -1.1
N -1.3 -1.8 -1.6
C -0.1 -2.1 -1.5
C 1.1 -1.2 -1.1
C 0.7 0.2 -0.9
S 1.7 1.4 -1.5
Cl 2.4 2.7 1.9
H -1.9 -1.7 1.1
H -0.9 -1.6 2.7
H 0.4 0.2 1.9
H -0.9 2.5 -0.9
H -0.2 2.4 0.8
H -1.9 2.0 0.5
H 0.2 -3.1 -1.8
H 1.5 -1.6 -0.1
H 1.9 -1.3 -1.8
H 2.1 2.5 0.7

Changing bonds at start, saddle and product (Å; atoms numbered as listed): C9–Cl11 1.81, 2.68, 4.07; S10–H21 1.34, 1.36, 2.45; Cl11–H21 2.79, 2.22, 1.29